Reactions found by calculation (gas phase, electronic energies; reactants and products apart; closed-shell steps only)

reactant: CC(C=[CH2:1])=[O:2].CO[CH:4]=[CH2:3]
product: CO[CH:4]1[O:2]C(C)=C[CH2:1][CH2:3]1
bonds: formed C1–C3, O2–C4
barrier: 19.9 ± 0.4 kcal/mol
reaction energy: -31.8 ± 0.4 kcal/mol

reactant: CC(C=[CH2:1])=[O:2].COC=[CH2:3]
product: CO/C=[CH:3]/[CH2:1]/C=C(/C)[OH:2]
bonds: broken C3–H4; formed C1–C3, O2–H4
barrier: 35.0 ± 0.4 kcal/mol
reaction energy: -14.4 ± 0.4 kcal/mol

reactant: C=CC(=[O:1])[CH3:2].CO[CH:4]=[CH2:3]
product: C=CC([O:1][CH:4](OC)[CH3:3])=[CH2:2]
bonds: broken C2–H5; formed O1–C4, H5–C3
barrier: 35.1 ± 0.4 kcal/mol
reaction energy: -9.8 ± 0.4 kcal/mol

reactant: C=[CH:3]OC.CC(C=[CH2:1])=[O:2]
product: C=[C:3](OC)[CH2:1]/C=C(/C)[OH:2]
bonds: broken C3–H4; formed C1–C3, O2–H4
barrier: 42.8 ± 0.4 kcal/mol
reaction energy: -19.4 ± 0.4 kcal/mol

reactant: C=[CH:1]C(C)=[O:2].CO[CH:4]=[CH2:3]
product: C=[C:1]=C(C)[O:2][CH:4](OC)[CH3:3]
bonds: broken C1–H5; formed O2–C4, H5–C3
barrier: 49.2 ± 0.4 kcal/mol
reaction energy: +5.1 ± 0.4 kcal/mol

reactant: C=[CH:3]OC.CC(C=[CH2:1])=[O:2]
product: C=[C:3](OC)[O:2]/C(C)=C\[CH3:1]
bonds: broken C3–H4; formed C1–H4, O2–C3
barrier: 56.4 ± 0.4 kcal/mol
reaction energy: -8.9 ± 0.4 kcal/mol

* * *

reactant: CC(=O)/[CH:2]=[CH:1]\Cl.F[B:3](F)[F:4]
product: CC(=O)[C@H:2]([C@H:1](Cl)[F:4])[B:3](F)F
bonds: broken B3–F4; formed C1–F4, C2–B3
barrier: 40.8 ± 0.7 kcal/mol
reaction energy: +17.1 ± 0.7 kcal/mol

reactant: CC(/[CH:1]=C\Cl)=[O:2].F[B:3](F)F
product: CC(/[C:1](=C\Cl)[B-:3](F)(F)F)=[OH+:2]
bonds: broken C1–H4; formed C1–B3, O2–H4
barrier: 57.4 ± 0.7 kcal/mol
reaction energy: +11.4 ± 0.7 kcal/mol

reactant: F[B:2](F)[F:3].O=C(/C=C\Cl)[CH3:1]
product: O=C(/C=C\Cl)[CH2:1][B:2](F)F.[FH:3]
bonds: broken C1–H4, B2–F3; formed C1–B2, H4–F3
barrier: 61.2 ± 0.7 kcal/mol
reaction energy: +30.3 ± 0.7 kcal/mol

* * *

reactant: C[NH:1][CH:2](C)[CH2:3]C#[C:4]N
product: C/[N:1]=[CH:2]\C.N[CH:4]=C=[CH2:3]
bonds: broken N1–H5, C2–C3; formed C4–H5
barrier: 50.4 ± 0.6 kcal/mol
reaction energy: +19.5 ± 0.6 kcal/mol

reactant: CN[CH:1]([CH3:2])[CH2:3]C#[C:4]N
product: CN[CH:1]=[CH2:2].N[CH:4]=C=[CH2:3]
bonds: broken C1–C3, C2–H5; formed C4–H5
barrier: 62.6 ± 0.6 kcal/mol
reaction energy: +20.4 ± 0.6 kcal/mol

reactant: C[NH:1][CH:2](CC#CN)[CH3:3]
product: C[NH2:1].NC#CC[CH:2]=[CH2:3]
bonds: broken N1–C2, C3–H4; formed N1–H4
barrier: 72.8 ± 0.6 kcal/mol
reaction energy: +22.5 ± 0.6 kcal/mol

reactant: CNC(C[C:2]#[C:3]N)[CH3:1]
product: CNC1C[CH:2]=[C:3](N)[CH2:1]1
bonds: broken C1–H4; formed C1–C3, C2–H4
barrier: 74.8 ± 2.1 kcal/mol
reaction energy: -32.8 ± 0.6 kcal/mol

reactant: CNC(C)C[C:1]#C[NH2:2]
product: CNC(C)C[CH:1]=C=[NH:2]
bonds: broken N2–H3; formed C1–H3
barrier: 76.2 ± 0.6 kcal/mol
reaction energy: -11.1 ± 0.6 kcal/mol

reactant: C[NH:1][CH:2](CC#CN)[CH3:3]
product: C/[N:1]=[CH:2]/CC#CN.[CH4:3]
bonds: broken N1–H4, C2–C3; formed C3–H4
barrier: 85.8 ± 2.1 kcal/mol
reaction energy: +14.6 ± 0.6 kcal/mol

* * *

reactant: CC(=C=C=[CH:2]C(C)C)[CH3:1]
product: CC(C#C[CH2:2]C(C)C)=[CH2:1]
bonds: broken C1–H3; formed C2–H3
barrier: 63.6 ± 0.4 kcal/mol
reaction energy: -7.9 ± 0.4 kcal/mol